Isomers, calculated energies in kcal/mol (gas phase, electronic energies; best shapes found)

| isomer | energy |
|---|---|
| O=[N+]([O-])C/C=C/CF | 0.0 |
| C=CC(CF)ON=O | 1.4 ± 0.6 |
| O=NOC/C=C/CF | 2.3 ± 0.6 |
| [O-]/[N+](O)=C\C=C\CF | 6.2 ± 0.6 |

| isomer | energy |
|---|---|
| O=C([SiH3])Cc1ccc(F)cc1 | 0.0 |
| O=C1CC2=CCC(F)=CC2[SiH2]1 | 10.4 ± 0.8 |
| OC(=[SiH2])Cc1ccc(F)cc1 | 26.2 ± 0.8 |
| O=C1CC2=CC([SiH2]1)C(F)=CC2 | 41.3 ± 0.8 |

| isomer | energy |
|---|---|
| C#CC1=C(C(=C)O)C(=O)CC1 | 0.0 |
| O=C1CCC2=C=CCC(O)=C12 | 10.2 ± 0.4 |
| C#CC1=C2C(=O)CC2(O)CC1 | 28.2 ± 0.5 |
| O=C1CCC2=C=C[C@]3(O)C[C@]123 | 54.8 ± 2.1 |

| isomer | energy |
|---|---|
| CC(=O)OC(=O)CC(F)(F)F | 0.0 |
| CC(=O)OCC(=O)C(F)(F)F | 15.7 ± 0.8 |
| C=C1OCC(O)(C(F)(F)F)O1 | 31.8 ± 0.8 |
| C=C(O)OCC(=O)C(F)(F)F | 43.8 ± 0.8 |

| isomer | energy |
|---|---|
| CBC1=C(C)NCC1 | 0.0 |
| CBC1CCN=C1C | 6.0 ± 0.6 |
| C=N/C(C)=C(\C)BC | 23.6 ± 0.6 |
| C=C(BC)/C(C)=N\C | 25.8 ± 0.6 |
| C=N[C@]1(C)B(C)[C@H]1C | 42.6 ± 0.6 |

| isomer | energy |
|---|---|
| CC(=O)OC(=O)CC(C)C | 0.0 |
| CC(=O)O/C(O)=C/C(C)C | 17.9 ± 0.4 |
| C=C(O)OC(=O)CC(C)C | 20.5 ± 0.4 |